Computed reactant, transition state and product (electronic energies, gas phase; machine-learned potential, ±0.6 kcal/mol)

CC1=C(Cl)C(N)OC1=O → C/C(C(=O)O)=C(\Cl)C=N

15
reactant, positions in Å
C 0.273 1.677 1.639
C 0.264 0.656 0.565
C -0.542 0.489 -0.483
Cl -1.872 1.451 -0.938
C -0.144 -0.706 -1.304
N -1.190 -1.652 -1.448
O 1.012 -1.212 -0.589
C 1.266 -0.437 0.501
O 2.168 -0.650 1.256
H 1.172 2.288 1.570
H -0.601 2.320 1.567
H 0.290 1.193 2.613
H 0.205 -0.411 -2.294
H -1.506 -1.992 -0.550
H -0.896 -2.438 -2.010

15
transition state, 44.5 kcal/mol above the reactant
C 0.311 1.765 1.400
C 0.221 0.671 0.406
C -0.722 0.503 -0.526
Cl -2.035 1.566 -0.905
C -0.642 -0.662 -1.402
N -0.731 -1.860 -0.925
O 1.755 -0.651 -0.765
C 1.240 -0.476 0.364
O 1.284 -1.167 1.393
H 1.229 2.331 1.236
H -0.540 2.438 1.353
H 0.380 1.318 2.390
H -0.647 -0.551 -2.479
H -0.621 -1.994 0.080
H -0.580 -2.657 -1.523

15
product, 15.5 kcal/mol relative to the reactant
C 0.559 1.908 0.887
C 0.276 0.566 0.284
C -0.808 0.325 -0.480
Cl -1.953 1.595 -0.823
C -1.247 -0.906 -1.163
N -1.041 -2.066 -0.683
O 2.520 0.043 0.693
C 1.414 -0.407 0.546
O 1.175 -1.703 0.671
H 1.464 2.317 0.442
H -0.264 2.598 0.752
H 0.763 1.789 1.951
H -1.805 -0.739 -2.083
H 0.264 -1.943 0.376
H -1.416 -2.800 -1.276

Changing bonds at start, saddle and product (Å; atoms numbered as listed): C5-O7 1.45, 2.48, 4.31; N6-H14 1.01, 1.02, 1.68; O9-H14 4.31, 2.46, 0.99